Computed activation energies (electronic energies, gas phase; relative to separate molecules; closed-shell steps only; machine-learned potential)

reaction, barrier (kJ/mol)
CO/C=C(/C)O.CPOC(=O)Cl>>CO[C@@H](C(C)=O)[C@](O)(Cl)OPC,105 ± 4
CO/C=C(/C)O.CPOC(=O)Cl>>CO[C@@H](C(=O)Cl)[C@](C)(O)OPC,136 ± 4
CO/C=C(/C)O.CPOC(=O)Cl>>CO/C=C(/C)OC(=O)Cl.CPO,205 ± 4
CCO.COOCN>>CCOCN.COO,177 ± 2
CCO.COOCN>>CC(O)OCN.CO,199 ± 9
COC(C)(/N=C(/C)C=N)OC>>C=O.CO/C(C)=N\C(C)C=N,224 ± 3
COC(C)(/N=C(/C)C=N)OC>>CO.CO/C(C)=N\C(C)=C=N,290 ± 3
CC[C@@]1(NO)P[C@@]1(F)CO>>CC/C(=N\O)C(F)(P)CO,136 ± 3
CC[C@@]1(NO)P[C@@]1(F)CO>>CCC(=N)C(F)(CO)PO,166 ± 3
CC[C@@]1(NO)P[C@@]1(F)CO>>CC[C@@]12NP1[C@@]2(F)CO.O,195 ± 3
CC[C@@]1(NO)P[C@@]1(F)CO>>CCC1(NO)P=C1CO.F,246 ± 3